Computed reactions and their energies (gas phase, no zero-point energy; reactants and products apart; closed-shell steps only; from a machine-learned potential, ±0.7 kcal/mol)

reactant: C=C=C=CSS.S=C(Br)C1=CNO1
product: SSC=C=C1CC2NOC2=C(Br)S1
reaction energy: -42.4 kcal/mol

reactant: C=C=C=CSS.S=C(Br)C1=CNO1
product: SS[C@H]1C#CC[C@@](Br)(C2=CNO2)S1
reaction energy: -9.6 kcal/mol

reactant: C=C[C@](CC)(CN)[C@H]1CO1
product: C=CC(CC)(CN)C(C)=O
reaction energy: -29.5 kcal/mol

reactant: C=CN(C[SiH2]N)PO
product: C[CH-]/[N+](C[SiH2]N)=P\O
reaction energy: 21.3 kcal/mol

reactant: C=CN(C[SiH2]N)PO
product: C/C=N/PO.C=[SiH]N
reaction energy: 34.1 kcal/mol